Computed activation energies (gas phase, electronic energies; ±0.09 eV)

CSC1=C[NH:1][S:2]1>>CSC(C=[NH:1])=[S:2]
broken N1–S2
activation energy 1.00 eV